[1,5] hydrogen shift, calculated barrier and reaction energy (electronic energies, gas phase; closed-shell steps only)

barrier, reaction energy in kcal/mol
CCC(Cl)C1=C[SiH2]C=C1>>CCC(Cl)C1=CC[SiH]=C1  39.9 ± 0.6  18.9 ± 0.6
CC#CC1=C(C(=O)O)CO1>>CC=C=C1OC=C1C(=O)O  89.7 ± 0.4  8.2 ± 0.4
C=C1C=C(C)SC1(N)F>>C=C1C=C(C)C(N)(F)S1  86.5 ± 0.7  -1.6 ± 0.6
CC1=CC=C=NC(C)S1>>C=C1C=CC=NC(C)S1  66.7 ± 0.7  -17.0 ± 0.6
C/N=N/C(NO)C1CC1>>C/[NH+]=N/C(N[O-])C1CC1  21.1 ± 0.6  20.0 ± 0.6
CO/C(O)=C(\S)C#CF>>COC(=O)C(S)=C=CF  23.8 ± 0.7  -37.5 ± 0.6
C=C(Cl)/C(C)=C\C>>C=C/C(C)=C(\C)Cl  37.8 ± 0.5  -2.9 ± 0.5
OC#CC1=NCOC1>>O=C=C=C1COCN1  36.6 ± 0.6  -20.7 ± 0.6
C/C(F)=C(\C(=O)F)C1CC1>>C=C(F)/C(=C(\O)F)C1CC1  39.9 ± 0.7  20.9 ± 0.7
COC1=C(C)CC(C)=C1>>COC1=CC(C)C=C1C  29.7 ± 0.4  -2.4 ± 0.4
C=NC(=C/CN)/C(C)=C/N>>C=NC(/C=C\N)=C(\C)CN  39.7 ± 0.7  -2.2 ± 0.7
C/N=C1/CN(C)C2(CC2)C1=S>>C=NC1=C(S)C2(CC2)N(C)C1  29.0 ± 0.8  1.8 ± 0.8
C/C(O)=C1\CCNC1>>C/C([O-])=C1\CC[NH2+]C1  36.5 ± 0.6  32.1 ± 0.6
C=C=C(C=C)C(C)Cl>>C#C/C(=C\C)C(C)Cl  48.8 ± 0.6  -1.2 ± 0.6
C=COC1=CC1C>>C[CH-]/[O+]=C1C=C/1C  66.4 ± 0.3  49.1 ± 2.0